Loss of acetylene, calculated reaction energy (gas phase, electronic energies; products apart; closed-shell steps only; from a machine-learned potential, ±3 kJ/mol)

(reaction energy; kJ/mol)
- C#CC1(C)NCON1 → C#C.CC1=NOCN1: 26
- C=CO/C(CS)=C(/C)Cl → C#C.CC(Cl)C(=O)CS: 82
- C#CC(S)(NC)NC → C#C.CNC(=S)NC: -25
- C=CC/C(C)=C/C(C)(C)F → C#C.C=C(C)CC(C)(C)F: 150
- C=CN(C=O)SN → C#C.NS/N=C\O: 208
- C=CCC#C[C@H]1S[C@@H]1C → C#C.C=C=C[C@H]1S[C@@H]1C: 161